Calculated reactions, lowest barriers found (gas phase, no zero-point energy; products apart; closed-shell steps only)

**CCN(P(C)O)C(C)(C)N**

| product | barrier (kcal/mol) | reaction energy (kcal/mol) | kind |
|---|---|---|---|
| CC(C)=N.CCNP(C)O | 57.3 ± 0.7 | 9.6 ± 0.7 |  |
| C=C.CP(O)NC(C)(C)N | 78.0 ± 0.7 | 15.5 ± 0.7 | loss of ethylene |

**CO[C@@H]1C[C@](O)(CO)N=N1**

| product | barrier (kcal/mol) | reaction energy (kcal/mol) | kind |
|---|---|---|---|
| COC(CC(=O)CO)N=N | 51.5 ± 0.7 | 9.9 ± 0.7 |  |
| C=O.OCC1(O)CC=NN1 | 62.5 ± 0.7 | 7.8 ± 0.7 | loss of formaldehyde |
| COC1=NN=C(CO)C1.O | 63.1 ± 0.7 | 0.9 ± 0.7 | loss of water |

**COC(=O)C(CO)OP(=O)(O)O**

| product | barrier (kcal/mol) | reaction energy (kcal/mol) | kind |
|---|---|---|---|
| COC(=O)C1COP(O)(O)(O)O1 | 25.6 ± 0.8 | 4.7 ± 0.8 |  |
| COC(=O)C(CO)OP(=O)([O-])[OH2+] | 42.9 ± 0.8 | 26.2 ± 0.8 | [1,3] hydrogen shift |
| CO/C(O)=C(\CO)OP(=O)(O)O | 43.2 ± 0.9 | 26.4 ± 0.8 |  |
| COC(=O)C(CO)[OH+]P(=O)([O-])O | 45.8 ± 0.8 | 27.5 ± 0.8 | [1,3] hydrogen shift |
| CO.O=C1OP(=O)(O)OC1CO | 45.8 ± 0.8 | 21.1 ± 0.8 | loss of methanol |
| C=O.CO/C(O)=C/OP(=O)(O)O | 55.7 ± 0.8 | 51.3 ± 0.8 | loss of formaldehyde |
| CO[C@@]1(O)OC[C@@H]1OP(=O)(O)O | 58.0 ± 0.8 | 22.8 ± 0.8 |  |
| C=O.COC(=O)COP(=O)(O)O | 97.2 ± 0.8 | 19.3 ± 0.8 | loss of formaldehyde |

**C=C1CCO/C(=C\C)C1=C**

| product | barrier (kcal/mol) | reaction energy (kcal/mol) | kind |
|---|---|---|---|
| C=C1CCOC2=C1CC2C | 41.5 ± 0.4 | 3.6 ± 0.4 | ring closure (ring of 4) |
| C=CC(=C)C(=C)C(=O)CC | 62.6 ± 0.5 | -2.5 ± 0.4 |  |
| C=CC1=C(C)C(=C)CCO1 | 68.2 ± 0.5 | -7.8 ± 0.4 | [1,5] hydrogen shift |